Calculated reaction energies (gas phase, no zero-point energy; relative to separate molecules; machine-learned potential, ±0.03 eV)

C1=N[C:1]2=[C:2](C1)S2.C[C:3]#C[CH:4](C)C → C[C:3](=C=[C:4](C)C)[C@:2]12CC=N[C@H:1]1S2 (addition): broken C4-H5; formed C1-H5, C2-C3; ΔE -3.85 eV

C1[CH:1]=NC2=[C:2]1S2.C[C:3]#C[CH:4](C)C → C[C:3](=C=[C:4](C)C)[C:2]12C[CH2:1]N=C1S2 (addition): broken C4-H5; formed C1-H5, C2-C3; ΔE -2.26 eV

---

NC1O[CH2:4][O:3][N:2]=C=[CH:1]1 → NC(O[CH:4]=[O:3])[CH2:1]C#[N:2] (rearrangement): broken N2-O3, C4-H5; formed C1-H5; ΔE -4.18 eV

NC1OC[O:3][N:2]=C=[CH:1]1 → N[C@H]1OC[O:3][C@@H:1]1C#[N:2] ([1,3] shift of a group): broken N2-O3; formed C1-O3; ΔE -3.21 eV

NC1C=[C:1]=N[O:2][CH2:3]O1 → NC1C=[C:1](N=[O:2])[CH2:3]O1 ([1,3] shift of a group): broken O2-C3; formed C1-C3; ΔE -1.08 eV